Lowest calculated barriers found (gas phase, electronic energies; products apart; closed-shell steps only; machine-learned potential)

Start: O=C1CCC(Cl)OO1
- O=C(O)CCC(=O)Cl: reaction energy -320 ± 2 kJ/mol   activation energy 142 ± 9 kJ/mol
- Cl.O=C1CC=COO1: reaction energy 75 ± 2 kJ/mol   activation energy 219 ± 2 kJ/mol  (loss of hydrogen chloride)
- OC1=CCC(Cl)OO1: reaction energy 82 ± 2 kJ/mol   activation energy 301 ± 2 kJ/mol  ([1,3] hydrogen shift)
- O=C=CCC(Cl)OO: reaction energy 105 ± 2 kJ/mol   activation energy 313 ± 2 kJ/mol
Start: CC#CC(C)=C=C=C=O
- C=C(C#CC)C=C=C=O: reaction energy -27 ± 2 kJ/mol   activation energy 275 ± 2 kJ/mol  ([1,3] hydrogen shift)
- C=C(C#CC)C1=CC1=O: reaction energy 12 ± 2 kJ/mol   activation energy 290 ± 2 kJ/mol